Lowest calculated barriers found (gas phase, no zero-point energy; relative to separate molecules; products apart, ions in contact; closed-shell steps only)

# O[C@@]12C[C@@H]1CN2
- C=CCC(=N)O: activation energy 30.9 ± 0.4 kcal/mol   energy change -35.8 ± 0.4 kcal/mol
- NCC1CC1=O: activation energy 45.6 ± 0.4 kcal/mol   energy change -4.6 ± 0.4 kcal/mol
- CC1CNC1=O: activation energy 47.8 ± 0.5 kcal/mol   energy change -41.4 ± 0.4 kcal/mol
- O=C1CCCN1: activation energy 60.4 ± 0.4 kcal/mol   energy change -59.8 ± 0.4 kcal/mol
- CC1CN=C1O: activation energy 69.3 ± 0.4 kcal/mol   energy change -25.5 ± 0.4 kcal/mol
- C=C(O)C1CN1: activation energy 78.3 ± 2.1 kcal/mol   energy change -11.2 ± 0.4 kcal/mol
# C=C/C=C\F.SC1(Cl)ONS1
- FC/C=C\CSC1(Cl)ONS1: activation energy 37.1 ± 0.8 kcal/mol   energy change -16.7 ± 0.8 kcal/mol  (addition)
# C=C=NC#CCl
- ClC1=[C-][N+]#CC1: activation energy 68.6 ± 2.1 kcal/mol   energy change +33.5 ± 0.5 kcal/mol  (ring closure (ring of 5))
- C#CN=C=CCl: activation energy 70.0 ± 0.4 kcal/mol   energy change -0.1 ± 0.4 kcal/mol  ([1,5] hydrogen shift)
# OC1CCN(P)C1
- O.PN1CC=CC1: activation energy 70.6 ± 0.5 kcal/mol   energy change +14.2 ± 0.5 kcal/mol  (loss of water)
- O.PN1C=CCC1: activation energy 72.4 ± 0.5 kcal/mol   energy change +9.4 ± 0.5 kcal/mol  (loss of water)
- CC(O)CCN=P: activation energy 77.0 ± 2.1 kcal/mol   energy change +9.1 ± 0.5 kcal/mol
- C=CC(O)CNP: activation energy 77.7 ± 0.5 kcal/mol   energy change +11.6 ± 0.5 kcal/mol
- CN(P)CCC=O: activation energy 88.2 ± 0.5 kcal/mol   energy change +10.6 ± 0.5 kcal/mol
- CCN(P)CC=O: activation energy 88.7 ± 0.5 kcal/mol   energy change +9.3 ± 0.5 kcal/mol
- O=C1CCN(P)C1.[H][H]: activation energy 94.0 ± 0.5 kcal/mol   energy change +21.6 ± 0.5 kcal/mol  (loss of hydrogen)
# CC(=O)C(=N)C(C)Cl
- C=CC(=N)C(C)=O.Cl: activation energy 59.1 ± 0.6 kcal/mol   energy change +20.3 ± 0.6 kcal/mol  (loss of hydrogen chloride)
- C[C@@H](Cl)C1=N[C@@]1(C)O: activation energy 59.7 ± 2.1 kcal/mol   energy change +31.4 ± 0.6 kcal/mol
- C=C(O)C(=N)C(C)Cl: activation energy 72.8 ± 0.6 kcal/mol   energy change +6.6 ± 0.6 kcal/mol  ([1,3] hydrogen shift)
- CC(=O)/C(N)=C(/C)Cl: activation energy 73.7 ± 0.6 kcal/mol   energy change +2.9 ± 0.6 kcal/mol  ([1,3] hydrogen shift)
- C.CC(Cl)C#N.[C-]#[O+]: activation energy 77.1 ± 0.8 kcal/mol   energy change +14.4 ± 0.6 kcal/mol
# O/C=C(/ON=S)ONP
- [NH+]#[PH2].[O-]/C(=C\O)ON=S: activation energy 15.2 ± 0.7 kcal/mol   energy change -4.6 ± 2.1 kcal/mol  (dissociation)